Calculated reaction energies (gas phase, electronic energies; relative to separate molecules; from a machine-learned potential, ±0.04 eV)

Reactions of C#N.CC(=O)/C=C/OC(F)(F)F
* CC1=CC(OC(F)(F)F)N=CO1, energy change -0.81 eV
* C/C(=C/COC(F)(F)F)OC#N, energy change 0.16 eV
* C=NOC(=C)/C=C/OC(F)(F)F, energy change 1.65 eV

Reactions of CC#C/C=C(/S)CC
* CC=C=C/C(S)=C\C, energy change 0.12 eV
* C=C=C=CC(S)CC, energy change 0.66 eV